Calculated reactions (gas phase, electronic energies; from a machine-learned potential, ±0.6 kcal/mol)

Reactant: C/C=N/OC(=O)CS
Product: CC#N.O=C(O)CS
Barrier: 35.3 kcal/mol